Loss of formic acid, calculated (electronic energies, gas phase; products apart; closed-shell steps only; from a machine-learned potential)

barrier, reaction energy in kcal/mol
CC(=O)CC(O)O → C=C(C)O.O=CO: 34.3 ± 0.3, 13.9 ± 0.3
O=[N+]([O-])CC(O)O → C=[N+]([O-])O.O=CO: 35.8 ± 0.5, 16.3 ± 0.5
C=C(C)CC(O)O → C=C(C)C.O=CO: 39.8 ± 0.3, 1.8 ± 0.3
N#CCC(O)O → C=C=N.O=CO: 46.8 ± 0.4, 27.2 ± 0.4
OC(O)Cc1ccc(Cl)cc1 → C=C1C=CC(Cl)=CC1.O=CO: 56.5 ± 0.8, 34.0 ± 0.8
OC(O)Cc1ccncc1 → C=C1C=CN=CC1.O=CO: 57.7 ± 0.7, 33.3 ± 0.7
OC(O)Cc1cccs1 → Cc1cccs1.O=CO: 81.2 ± 0.6, 2.1 ± 0.6
CCCC(O)O → CCC.O=CO: 82.7 ± 0.3, 1.2 ± 0.2
OC(O)CCF → CCF.O=CO: 83.3 ± 0.4, 1.7 ± 0.4
COCCC(O)O → CCOC.O=CO: 84.2 ± 0.3, 3.7 ± 0.3